Lowest calculated barriers found (gas phase, no zero-point energy; relative to the pair in contact; ±0.8 kcal/mol)

Start: C[S-].c1cc(C2CO2)ccn1

| product | barrier (kcal/mol) | reaction energy (kcal/mol) | kind |
|---|---|---|---|
| CSCC([O-])c1ccncc1 | 13 | -16 |  |
| CSCOC=C1C=C[N-]C=C1 | 47 | +4 |  |